Easiest computed reactions found for OCCC1CS1, by partner (electronic energies, gas phase; relative to separate molecules; ±0.7 kcal/mol)

barrier and reaction energy in kcal/mol
acetic acid → CC(O)(O)OCCC1CS1   41.1   1.6
methyl vinyl ether → CO[C@H](C)OCC[C@H]1CS1   45.3   -20.0
ethanol → CCOCC(S)CCO   46.9   -13.0
hydrogen cyanide → N=COCCC1CS1   54.6   -14.3